Computed reactant, transition state and product (gas phase, electronic energies; ±2 kJ/mol)

COCC(C)CN → C=C(C)COC.N (loss of ammonia)

Reactant (Å):
C 0.47 0.60 -2.71
O 0.47 -0.12 -1.50
C 0.37 0.75 -0.38
C 0.36 -0.04 0.91
C 0.23 0.93 2.08
C -0.77 -1.07 0.95
N -0.41 -2.28 0.22
H 0.53 -0.12 -3.52
H -0.43 1.20 -2.82
H 1.34 1.27 -2.76
H -0.55 1.34 -0.46
H 1.22 1.45 -0.39
H 1.30 -0.59 1.00
H 0.32 0.41 3.03
H 1.00 1.70 2.04
H -0.74 1.43 2.06
H -0.94 -1.35 1.99
H -1.69 -0.59 0.59
H -0.24 -2.05 -0.75
H -1.17 -2.95 0.25

Transition state (Å), 288 kJ/mol above it:
C 0.35 0.67 -2.68
O 0.36 -0.04 -1.47
C 0.33 0.84 -0.33
C 0.28 0.04 0.94
C 0.28 0.96 2.14
C -0.85 -0.96 0.90
N -0.11 -2.11 0.24
H 0.37 -0.05 -3.49
H -0.55 1.29 -2.77
H 1.22 1.33 -2.75
H -0.57 1.49 -0.46
H 1.21 1.49 -0.35
H 0.84 -1.57 0.58
H 0.21 0.40 3.07
H 1.21 1.53 2.19
H -0.54 1.70 2.14
H -1.15 -1.28 1.89
H -1.73 -0.73 0.29
H -0.15 -2.01 -0.77
H -0.35 -3.06 0.54

Product (Å), at 42 kJ/mol:
C 0.69 1.00 -2.21
O 0.63 0.44 -0.92
C -0.38 1.04 -0.13
C -0.33 0.42 1.23
C 0.98 0.51 1.95
C -1.40 -0.20 1.73
N -0.36 -2.60 -1.05
H 1.46 0.47 -2.77
H -0.27 0.90 -2.73
H 0.95 2.07 -2.16
H -1.36 0.89 -0.59
H -0.19 2.12 -0.07
H -0.32 -3.01 -0.13
H 0.91 0.07 2.95
H 1.75 -0.02 1.39
H 1.31 1.55 2.04
H -1.38 -0.66 2.71
H -2.32 -0.28 1.17
H 0.01 -1.66 -0.96
H 0.28 -3.12 -1.62

Changing bonds at start, saddle and product (Å; atoms numbered as listed): C4–H13 1.09, 1.75, 3.69; C6–N7 1.46, 1.52, 3.82; N7–H13 2.53, 1.15, 1.01